Reactions found by calculation (gas phase, electronic energies; relative to separate molecules; products apart, ions in contact; closed-shell steps only; machine-learned potential)

reactant: COC(OC)(OC)[CH2:1][CH2:2][F:3]
product: COC(OC)(OC)[CH:1]=[CH2:2].[FH:3]
bonds: broken C1–H4, C2–F3; formed F3–H4
barrier: 263 ± 3 kJ/mol
reaction energy: 64 ± 3 kJ/mol

reactant: CO[C:1](OC)(OC)[CH2:2][CH2:3][F:4]
product: CO[C:1](OC)(OC)[F:4].[CH2:2]=[CH2:3]
bonds: broken C1–C2, C3–F4; formed C1–F4
barrier: 315 ± 3 kJ/mol
reaction energy: 53 ± 3 kJ/mol

reactant: CO[C:1](CCF)([O:2][CH3:3])[O:4][CH3:5]
product: CO[C:1](CCF)=[O:4].[CH4:5].[O:2]=[CH2:3]
bonds: broken C1–O2, C3–H6, O4–C5; formed C5–H6
barrier: 380 ± 3 kJ/mol
reaction energy: 1 ± 3 kJ/mol

reactant: CO[C:1](OC)([O:2][CH3:3])[CH2:4][CH2:5]F
product: CO[C:1](OC)=[O:2].F[CH:5]=[CH2:4].[CH4:3]
bonds: broken C1–C4, O2–C3, C5–H6; formed C3–H6
barrier: 396 ± 3 kJ/mol
reaction energy: 8 ± 3 kJ/mol


reactant: C[Si:1](S)([CH2:2]CCO)[NH:3][OH:4]
product: C[Si:1](S)([NH:3][CH2:2]CCO)[OH:4]
bonds: broken Si1–C2, N3–O4; formed Si1–O4, C2–N3
barrier: 217 ± 3 kJ/mol
reaction energy: -299 ± 3 kJ/mol

reactant: OCCC[Si:2](S)([CH3:1])[NH:3][OH:4]
product: OCCC[Si:2](S)([NH:3][CH3:1])[OH:4]
bonds: broken C1–Si2, N3–O4; formed C1–N3, Si2–O4
barrier: 219 ± 3 kJ/mol
reaction energy: -282 ± 3 kJ/mol

reactant: C[Si:1](NO)([SH:2])[CH2:3]CCO
product: C[Si:1](NO)=[S:2].OCC[CH3:3]
bonds: broken Si1–C3, S2–H4; formed C3–H4
barrier: 220 ± 3 kJ/mol
reaction energy: 78 ± 3 kJ/mol

reactant: C[Si](S)(C[CH2:1][CH2:2][OH:3])NO
product: C[Si](S)(C[CH:1]=[CH2:2])NO.[OH2:3]
bonds: broken C1–H4, C2–O3; formed O3–H4
barrier: 302 ± 3 kJ/mol
reaction energy: 45 ± 3 kJ/mol

reactant: C[Si](S)(C[CH2:1][CH2:2][OH:3])NO
product: C[Si](S)(C[CH3:1])NO.[CH2:2]=[O:3]
bonds: broken C1–C2, O3–H4; formed C1–H4
barrier: 390 ± 3 kJ/mol
reaction energy: 78 ± 3 kJ/mol


reactant: CB(N)[C:1](N)([CH3:2])[Br:3]
product: CB(N)[C:1](N)=[CH2:2].[BrH:3]
bonds: broken C1–Br3, C2–H4; formed Br3–H4
barrier: 85 ± 2 kJ/mol
reaction energy: 97 ± 2 kJ/mol

reactant: C[C:3]([B:2](N)[CH3:1])([NH2:4])[Br:5]
product: C[C:3]([B:2](N)[Br:5])=[NH:4].[CH4:1]
bonds: broken C1–B2, C3–Br5, N4–H6; formed C1–H6, B2–Br5
barrier: 189 ± 2 kJ/mol
reaction energy: 5 ± 2 kJ/mol

reactant: CB(N)[C:1]([CH3:2])([NH2:3])[Br:4]
product: CB(N)[C:1](=[CH2:2])[NH3+:3].[Br-:4]
bonds: broken C1–Br4, C2–H5; formed N3–H5
barrier: 313 ± 2 kJ/mol
reaction energy: 45 ± 2 kJ/mol

reactant: C[B:1]([NH2:2])[C:3](C)(N)Br
product: C[B:1]=[NH:2].C[CH:3](N)Br
bonds: broken B1–C3, N2–H4; formed C3–H4
barrier: 371 ± 2 kJ/mol
reaction energy: 140 ± 2 kJ/mol

reactant: C[C:3](N)(Br)[B:2](N)[CH3:1]
product: C[CH:3](N)Br.N[B:2]=[CH2:1]
bonds: broken C1–H4, B2–C3; formed C3–H4
barrier: 389 ± 2 kJ/mol
reaction energy: 229 ± 2 kJ/mol


reactant: C/[CH:4]=C(\P)C#[CH:3].CCON[C:1]#[N:2]
product: CCON[C:1]1=[N:2][CH:4](C)C(P)=C=[CH:3]1
bonds: formed C1–C3, N2–C4
barrier: 132 ± 4 kJ/mol
reaction energy: -50 ± 4 kJ/mol

reactant: C#C/[C:3](P)=C/[CH3:4].CCON[C:1]#[N:2]
product: C#C[C:3](P)(C=[CH2:4])/[N:2]=[CH:1]/NOCC
bonds: broken C4–H5; formed C1–H5, N2–C3
barrier: 181 ± 4 kJ/mol
reaction energy: -31 ± 4 kJ/mol


reactant: CC[C@@H]1CC[S:1][C@@H:2]([OH:3])O1
product: CCC(CC[SH:1])O[CH:2]=[O:3]
bonds: broken S1–C2, O3–H4; formed S1–H4
barrier: 163 ± 3 kJ/mol
reaction energy: -22 ± 3 kJ/mol

reactant: CC[C@@H]1CCS[C@@H:1]([OH:2])[O:3]1
product: CCC(CCS[CH:1]=[O:2])[OH:3]
bonds: broken C1–O3, O2–H4; formed O3–H4
barrier: 188 ± 3 kJ/mol
reaction energy: -5 ± 3 kJ/mol

reactant: CC[C@H]1O[C@H](O)[S:3][CH2:2][CH2:1]1
product: CC[C@@H](O[C@H](O)[SH:3])[CH:1]=[CH2:2]
bonds: broken C1–H4, C2–S3; formed S3–H4
barrier: 328 ± 9 kJ/mol
reaction energy: 86 ± 3 kJ/mol


reactant: CC[C@H](N)[C@@H:3](C)[CH2:2][BH2:1]
product: CC[C@H](N)[C@@H:3](C)[BH:1][CH3:2]
bonds: broken B1–H4, C2–C3; formed B1–C3, C2–H4
barrier: 221 ± 2 kJ/mol
reaction energy: -46 ± 2 kJ/mol

reactant: BC[C@H](C)[C@@H:1]([NH2:2])[CH2:3]C
product: BCC(C)/[CH:1]=[CH:3]/C.[NH3:2]
bonds: broken C1–N2, C3–H4; formed N2–H4
barrier: 311 ± 2 kJ/mol
reaction energy: 58 ± 2 kJ/mol

reactant: B[CH2:1][C@H:2](C)[C@@H:3](N)CC
product: B/[CH:1]=[CH:2]/C.CC[CH2:3]N
bonds: broken C1–H4, C2–C3; formed C3–H4
barrier: 346 ± 2 kJ/mol
reaction energy: 82 ± 2 kJ/mol


reactant: C=N[C:1]1(Cl)C(C)=C[CH2:2]1
product: C=N/[C:1](Cl)=C(/C)C=[CH2:2]
bonds: broken C1–C2
barrier: 150 ± 2 kJ/mol
reaction energy: -38 ± 2 kJ/mol

reactant: CC1=[CH:4]C[C:3]1(Cl)[N:2]=[CH2:1]
product: CC1=[C:3](Cl)C[CH2:4]1.[CH:1]#[N:2]
bonds: broken C1–H5, N2–C3; formed C4–H5
barrier: 217 ± 2 kJ/mol
reaction energy: 22 ± 2 kJ/mol

reactant: Cl[C:2]1(N=[CH2:1])CC=[C:3]1[CH3:4]
product: Cl/[C:2](CC=[C:3]=[CH2:4])=N\[CH3:1]
bonds: broken C2–C3, C4–H5; formed C1–H5
barrier: 229 ± 2 kJ/mol
reaction energy: 17 ± 2 kJ/mol

reactant: C=N[C:1]1([Cl:2])C(C)=C[CH2:3]1
product: C=N[C:1]1=C(C)C=[CH:3]1.[ClH:2]
bonds: broken C1–Cl2, C3–H4; formed Cl2–H4
barrier: 233 ± 3 kJ/mol
reaction energy: 208 ± 2 kJ/mol

reactant: C[C:4]1=C[CH2:3]C1(Cl)[N:2]=[CH2:1]
product: C[C@:4]12C=[CH:3][C@@]1(Cl)[N:2]2[CH3:1]
bonds: broken C3–H5; formed C1–H5, N2–C4
barrier: 275 ± 2 kJ/mol
reaction energy: 143 ± 2 kJ/mol


reactant: C[C:3]1([O:2][CH3:1])CCS/C1=[CH:4]\Cl
product: C[C:3]1=C([CH2:4]Cl)SCC1.[CH2:1]=[O:2]
bonds: broken C1–H5, O2–C3; formed C4–H5
barrier: 216 ± 3 kJ/mol
reaction energy: 53 ± 3 kJ/mol

reactant: C[O:1][C:2]1([CH3:3])CCS/C1=C\Cl
product: C[OH:1].Cl/C=C1\SCC[C:2]1=[CH2:3]
bonds: broken O1–C2, C3–H4; formed O1–H4
barrier: 271 ± 3 kJ/mol
reaction energy: 77 ± 3 kJ/mol

reactant: C[O:1][C:2]1(C)/C(=C/Cl)SC[CH2:3]1
product: C[C:2]1=[CH:3]CS/C1=C\Cl.C[OH:1]
bonds: broken O1–C2, C3–H4; formed O1–H4
barrier: 274 ± 3 kJ/mol
reaction energy: 50 ± 3 kJ/mol

reactant: COC1(C)/C(=[CH:4]/Cl)[S:3][CH2:2][CH2:1]1
product: COC(C)(C(=[S:3])[CH2:4]Cl)[CH:1]=[CH2:2]
bonds: broken C1–H5, C2–S3; formed C4–H5
barrier: 339 ± 3 kJ/mol
reaction energy: 104 ± 3 kJ/mol

reactant: COC1(C)/C(=C/Cl)[S:3][CH2:2][CH2:1]1
product: COC(C)(/C(=C/Cl)[SH:3])[CH:1]=[CH2:2]
bonds: broken C1–H4, C2–S3; formed S3–H4
barrier: 341 ± 9 kJ/mol
reaction energy: 94 ± 3 kJ/mol

reactant: CO[C:1]1([CH3:2])CCS/[C:3]1=C\Cl
product: CO[C:1](CCS/[CH:3]=C\Cl)=[CH2:2]
bonds: broken C1–C3, C2–H4; formed C3–H4
barrier: 376 ± 3 kJ/mol
reaction energy: 82 ± 3 kJ/mol